Isomers by computed energy, kJ/mol (gas phase, electronic energies; best shapes found; ±2 kJ/mol)

| isomer | energy |
|---|---|
| N=C(F)/C(CCl)=N/O | 0 |
| N=C(O)/C(CCl)=N/F | 30 |
| N=C=C(CCl)N(O)F | 280 |

| isomer | energy |
|---|---|
| C/C=C1\C(C)=NC1CCO | 0 |
| CCC1=C(C)NC1CC=O | 1 |
| C/C=C1/[C@H]2CCO[C@]1(C)N2 | 4 |
| C=C1NC(CCO)/C1=C/C | 37 |

| isomer | energy |
|---|---|
| C[C@H]1CC[C@H](O)[C@H]1CO | 0 |
| C[C@H]1[C@H](CO)CC[C@H]1O | 1 |
| C[C@H]1[C@H](CO)CO[C@@H]1C | 21 |
| C[C@H]1[C@@H](CO)CO[C@@H]1C | 21 |
| C[C@H]1CCOC[C@@H]1CO | 23 |
| C[C@H]1[C@H](CO)CO[C@H]1C | 27 |
| C=CC(C)C(CO)CO | 82 |

| isomer | energy |
|---|---|
| C/C([O-])=N/CC(N)=O | 0 |
| CC(=O)NCC(=N)[O-] | 2 |
| CC(=O)N/C=C(/N)[O-] | 66 |
| C=C([O-])NCC(N)=O | 69 |
| CC1([O-])NCC(=O)N1 | 70 |